Calculated reactions, lowest barriers found (gas phase, no zero-point energy; relative to separate molecules; machine-learned potential)

Reactions of C#CCCC#N.C=CC(=C)C
- CC1=CCC(CCC#N)=CC1: activation energy 26.6 ± 0.8 kcal/mol; energy change -59.3 ± 0.8 kcal/mol  ([4+2] cycloaddition)
- C=C(C)C(C)C=C=CCC#N: activation energy 36.4 ± 0.8 kcal/mol; energy change -22.5 ± 0.8 kcal/mol  (addition)
- C#CCC(C#N)C/C(C)=C\C: activation energy 52.0 ± 2.1 kcal/mol; energy change -21.3 ± 0.8 kcal/mol  (addition)

Reactions of C#CCC#N.C=CC(=C)C
- CC1=CCC=C(CC#N)C1: activation energy 23.9 ± 0.7 kcal/mol; energy change -64.2 ± 0.7 kcal/mol  ([4+2] cycloaddition)
- C#CCC1=NCC=C(C)C1: activation energy 28.3 ± 0.7 kcal/mol; energy change -26.8 ± 0.7 kcal/mol  ([4+2] cycloaddition)
- C=CC(C)(C)C=C=CC#N: activation energy 33.0 ± 0.7 kcal/mol; energy change -25.3 ± 0.7 kcal/mol  (addition)

Reactions of C=CC(=C)C.N#CCC#N
- CC1=CCN=C(CC#N)C1: activation energy 25.2 ± 0.7 kcal/mol; energy change -30.5 ± 0.7 kcal/mol  ([4+2] cycloaddition)
- C=CC(C)(C)N=C=CC#N: activation energy 33.9 ± 0.7 kcal/mol; energy change -0.4 ± 0.7 kcal/mol  (addition)
- C=C(C)C(C)N=C=CC#N: activation energy 35.0 ± 0.7 kcal/mol; energy change -0.4 ± 0.7 kcal/mol  (addition)
- C=C=C(C)CC(=N)CC#N: activation energy 41.2 ± 0.7 kcal/mol; energy change -0.2 ± 0.7 kcal/mol  (addition)
- C=C=C(C)C/N=C/CC#N: activation energy 54.6 ± 0.7 kcal/mol; energy change +8.4 ± 0.7 kcal/mol  (addition)
- C=C=NCC(C)(C#N)C=C: activation energy 59.2 ± 0.8 kcal/mol; energy change +4.5 ± 0.7 kcal/mol

Reactions of C=CC(=C)C.CC#N
- CC1=CCN=C(C)C1: activation energy 31.8 ± 0.6 kcal/mol; energy change -21.6 ± 0.6 kcal/mol  ([4+2] cycloaddition)
- CC1=CCC(C)=NC1: activation energy 32.6 ± 0.6 kcal/mol; energy change -21.5 ± 0.6 kcal/mol  ([4+2] cycloaddition)
- C=CC(=C)CC(C)=N: activation energy 37.5 ± 0.6 kcal/mol; energy change -4.0 ± 0.6 kcal/mol  (addition)
- C=C=NC(C)(C)C=C: activation energy 45.2 ± 0.6 kcal/mol; energy change +11.1 ± 0.6 kcal/mol  (addition)
- C=C=NC(C)C(=C)C: activation energy 45.7 ± 0.6 kcal/mol; energy change +10.1 ± 0.6 kcal/mol  (addition)
- C=C=NCCC(=C)C: activation energy 50.0 ± 0.6 kcal/mol; energy change +12.3 ± 0.6 kcal/mol  (addition)
- C=C=NCC(C)C=C: activation energy 54.1 ± 0.6 kcal/mol; energy change +14.7 ± 0.6 kcal/mol  (addition)